Isomers by computed energy, kJ/mol (gas phase, electronic energies; best shapes found; ±2 kJ/mol)

| isomer | energy |
|---|---|
| COCC(=O)N(C)C | 0 |
| C/N=C(\COC)OC | 75 |
| COC(C=O)N(C)C | 78 |
| CO/C(=C\O)N(C)C | 96 |
| COC1(N(C)C)CO1 | 134 |